Isomers by computed energy, kcal/mol (electronic energies, gas phase; best shapes found; machine-learned potential, ±0.7 kcal/mol)

CCOC(=O)OCP(C)C  0
CCOC(=O)CP(C)CO  2
CCOC1(O)CP(C)CO1  11

---

CS(=O)(=O)COC(=O)OCN  0
C=S(=O)(O)COC(=O)OCN  48
CS1(=O)(OC(=O)OCN)CO1  62

---

CC/C=C/OC(=O)OCN  0
C=CCCOC(=O)OCN  1
NCOC(=O)OCC1CC1  5

---

N/C([BH2-]S)=C/C(=[NH2+])Cl  0
NC1(Cl)CC(=[NH2+])[BH2-]S1  3
BSC(N)(Cl)/C=C/N  12
NC1=CC(N)(Cl)[SH+][BH2-]1  16